Calculated reactions, lowest barriers found (gas phase, no zero-point energy; closed-shell steps only; ±0.7 kcal/mol)

From COC(=C=C=CN)C(C)C

| product | barrier (kcal/mol) | reaction energy (kcal/mol) |
|---|---|---|
| COC(C#CC=N)C(C)C | 57.4 | -3.6 |
| CO[C@@]1(C#CCN)C[C@@H]1C | 81.9 | 8.3 |